Calculated reactions, lowest barriers found (electronic energies, gas phase; relative to separate molecules; ±0.8 kcal/mol)

Reactant: C/N=C/C(=O)O.C=C(C)OCC
Product: CCOC(C)(C)OC(=O)/C=N/C
Barrier: 24 kcal/mol
Reaction energy: -13 kcal/mol

Reactant: C/N=C/C(=O)O.C=C(C)OCC
Product: C=N[C@H](C[C@H](C)OCC)C(=O)O
Barrier: 41 kcal/mol
Reaction energy: -15 kcal/mol

---

Reactant: CC1=CCB1O.COC(C)(O)P
Product: CO[C@](C)(O)P[C@H]1CB(O)[C@@H]1C
Barrier: 36 kcal/mol
Reaction energy: -24 kcal/mol

Reactant: CC1=CCB1O.COC(C)(O)P
Product: CO[C@](C)(O)P[C@@]1(C)CCB1O
Barrier: 41 kcal/mol
Reaction energy: -25 kcal/mol

Reactant: CC1=CCB1O.COC(C)(O)P
Product: CO[C@](C)(P)O[C@H]1CB(O)[C@@H]1C
Barrier: 49 kcal/mol
Reaction energy: -14 kcal/mol

Reactant: CC1=CCB1O.COC(C)(O)P
Product: CC/C=C(/C)B(O)OC(C)(O)P
Barrier: 68 kcal/mol
Reaction energy: -68 kcal/mol

Reactant: CC1=CCB1O.COC(C)(O)P
Product: CO[C@](O)(P)C[C@@]1(C)CCB1O
Barrier: 92 kcal/mol
Reaction energy: -16 kcal/mol